[1,2] shift of a group, calculated (electronic energies, gas phase; closed-shell steps only; from a machine-learned potential)

barrier in kJ/mol
O=C1NC(=O)[C@H](c2ccc(Cl)cc2)[C@H]1[N+](=O)[O-]>>O=NO[C@H]1C(=O)NC(=O)[C@@H]1c1ccc(Cl)cc1  279 ± 5
O=C[C@H]1C(=O)NC(=O)[C@@H]1[N+](=O)[O-]>>O=C[C@H]1C(=O)NC(=O)[C@@H]1ON=O  279 ± 4
CCSC(CC)(N=O)NC>>CCSN([O-])/C(CC)=[NH+]/C  121 ± 3
O=C1C=C(O)N=NC1>>C=[N+]1N=C(O)C=C1[O-]  120 ± 2
O=C1NC(=O)[C@@H](F)[C@H]1[N+](=O)[O-]>>O=NO[C@H]1C(=O)NC(=O)[C@H]1F  276 ± 3
CC[C@]1(N)CCNO[C@H]1C>>CCC1(N)CC[NH+]([O-])C1C  255 ± 9